Loss of propene, calculated (gas phase, no zero-point energy; closed-shell steps only; machine-learned potential)

barrier in eV
C/C=N/P(F)CCC → C=CC.CC/N=P\F: 1.88 ± 0.02
C=CC[C@@H](O)[C@@H](C)Cl → C=CC.CC(Cl)C=O: 1.98 ± 0.02
C=CCC1(O)CCC(=O)O1 → C=CC.O=C1CCC(=O)O1: 1.98 ± 0.02
C=C(CCO)SCCC → C=CC.CC(=S)CCO: 1.99 ± 0.03
C=C(C)N(O)C(C)C → C=CC.CC(C)=NO: 2.21 ± 0.03
CC1=CCN1C(C)C → C=CC.CC1=NCC1: 2.26 ± 0.02
CCCC/C=C(/O)S → C=CC.C=CC(O)S: 2.71 ± 0.02
CCCONCF → C=CC.ONCF: 2.88 ± 0.02
C=C/C(=C\O)OC(C)C → C=C/C(O)=C\O.C=CC: 2.89 ± 0.02
C=CCC1(O)CCC(=O)O1 → C=CC.O=C1CC=C(O)O1: 3.00 ± 0.02
CCC(BN)C(C)C → C=CC.CCCBN: 4.43 ± 0.03
C=C(OC)[SiH](CN)CC(C)C → C=C(OC)[SiH](C)CN.C=CC: 4.75 ± 0.03